Isomers by computed energy, kcal/mol (electronic energies, gas phase; best shapes found; ±0.6 kcal/mol)

isomer,energy
C=C(C(=O)O)C(N=N)NC,0.0
C=C1C(=O)ON(N)C1NC,20.4
C=C(/C=N/C)C(=O)ONN,28.7

isomer,energy
NC1=NN=C(O)CN1,0.0
O[C@]12CN[C@H](N=N1)N2,19.8
NC1N=NC(=O)CN1,23.2
N=CNCC(=O)N=N,24.7
C=NC(N)NN=C=O,25.6
N[C@H]1N=N[C@]2(O)CN12,35.6
N=C/N=N\C(=O)CN,36.6
[O-][C@]12C[NH2+][C@H](N=N1)N2,58.0

isomer,energy
SC1CC=COC1,0.0
CC1=COCC1S,1.5
S[C@H]1CO[C@H]2C[C@@H]12,15.8
C=C(S)[C@@H]1C[C@@H]1O,22.0
S=CCOC1CC1,33.7
OCC(S)C1C=C1,47.5

isomer,energy
CC1=CC(=S)C(F)CS1,0.0
CC1=C=C(S)C(F)CS1,38.2
CC#CC(=S)C(F)CS,39.1
CC#C[C@H](S)[C@@H](F)C=S,44.8
CC#C[C@H](S)[C@H](F)C=S,46.2